Calculated relative energies of isomers, kcal/mol (gas phase, no zero-point energy; best shapes found; machine-learned potential)

isomer,energy
CC#C/C=C\C(=O)F,0.0
C=C=C(C=C)C(=O)F,3.1 ± 0.6
C=C=C=C/C=C(\O)F,27.3 ± 0.6
C=C=C=C/C=C(/O)F,31.1 ± 0.6
C=C=C1C=CC1(O)F,33.1 ± 0.6

isomer,energy
C=C=C(C)OC,0.0
CC#CCOC,3.4 ± 0.2
C=C[C-](C)[O+]=C,25.1 ± 2.0

isomer,energy
C=CC1=CN=CC1C,0.0
C=C=C1C=NCC1C,14.5 ± 0.6
C=CC/N=C\C#CC,37.1 ± 0.6
C=C=C=C/N=C\CC,45.3 ± 0.6
C=N/C=C1/C(=C)C1C,50.2 ± 0.6

isomer,energy
C[C@H]1COC[C@H](c2ccc(N)cc2)C1,0.0
C=C(C)CC(CO)c1ccc(N)cc1,12.4 ± 1.0
C=C(C)CC(CO)C1=CCC(=N)C=C1,38.6 ± 1.0

isomer,energy
CC(=O)OC(CO)COC(F)(F)F,0.0
C[C@]1(O)OC[C@H](COC(F)(F)F)O1,5.0 ± 0.9
C=C(O)OC(CO)COC(F)(F)F,28.1 ± 0.9

isomer,energy
CC1C=NCC1(C)C,0.0
C=C(C)CC(C)C=N,14.0 ± 0.6
C=C(C)CN/C=C/C,22.1 ± 0.6

isomer,energy
C/C=C/C1(C)N/C1=C/C(N)=S,0.0
C/C=C/C(C)(N)C#CC(N)=S,0.9 ± 0.8
C/C=C/C1(C)N/C1=C\C(=N)S,10.6 ± 0.8
C/C=C/C(C)(N)C#CC(=N)S,11.8 ± 0.8

isomer,energy
O=C(O)CC(CO)CC(F)(F)F,0.0
OC1(O)CC(CC(F)(F)F)CO1,6.4 ± 0.8
OCC(C=C(O)O)CC(F)(F)F,28.5 ± 0.8

isomer,energy
C=C1OC(=N)CC1CO,0.0
C=C1OCC1CC(N)=O,3.4 ± 0.6
C#CC(CO)CC(N)=O,11.4 ± 0.6
C#C[C@H]1CO[C@](N)(O)C1,20.0 ± 0.6
C#CC(CO)CC(=N)O,25.4 ± 0.6
C=C(N)OC=C=CCO,49.1 ± 0.6

isomer,energy
O[C@@H]1[C@@H](O)CS[C@@H]1O,0.0
O=C[C@H](O)[C@@H](O)CS,8.8 ± 0.6
O/C=C(/O)C(O)CS,16.9 ± 0.6
O[C@H]1[C@@H](O)O[C@H]1CS,19.9 ± 0.6